Addition, calculated barrier and reaction energy (electronic energies, gas phase; relative to separate molecules; closed-shell steps only)

(barrier, reaction energy; kcal/mol)
CC(Cl)(Cl)CN.O=C=CC1CS1>>CC(Cl)(Cl)C[NH2+]/C([O-])=C/C1CS1  3 ± 1  -1 ± 1
C=C=C(P)Cl.CC1(N)C=N1>>C=C(C(=P)Cl)[C@H]1N[C@]1(C)N  20 ± 1  -47 ± 1
CSN(C)CN.O=CC1OO1>>CSN(C)CNC(O)C1OO1  31 ± 1  -16 ± 1
CC1=C(N)ON=N1.CC1=CON1C#N>>CC1=CON1C(=N)C1(C)N=NOC1=N  34 ± 1  -10 ± 1
C#COC=C.O=C1CC=CN1>>C=CO/C=C/C1C=CC(=O)N1  36 ± 1  -49 ± 1
C/C(O)=N\C#N.C=C(N)C(=O)O>>C/C(O)=N\C(=N)CC(=N)C(=O)O  39 ± 1  -12 ± 1
COn1oc(S)nc1=S.SCC1C=NO1>>COn1oc(SN2CC(CS)O2)nc1=S  40 ± 2  -6 ± 1
Cl/C=C1\C[SiH2]1.O=C1ONC1O>>O[C@H]1NO[C@@]1(O)[C@@H](Cl)C1=C[SiH2]1  40 ± 1  -5 ± 1
CC#CC1CN1.N=C(N)CCO>>C/C=C(/OCCC(=N)N)C1CN1  57 ± 1  -27 ± 1
O[C@H]1C[C@@H]1SS.S/C=C/OCCl>>O[C@H]1C[C@@]1(SS)[C@@H](CS)OCCl  76 ± 1  -27 ± 1